Easiest reactions found, calculated (gas phase, electronic energies; reactants and products apart; closed-shell steps only)

Reactant: C1=CCC2CC2=C1
Product: C=C1C=C[C@H]2C[C@@H]12
Barrier: 97 ± 2 kJ/mol
Reaction energy: -93 ± 1 kJ/mol

Reactant: C1=CCC2CC2=C1
Product: C1=C[C@H]2C[C@@H]2C=C1
Barrier: 189 ± 1 kJ/mol
Reaction energy: 54 ± 1 kJ/mol

Reactant: C1=CCC2CC2=C1
Product: C1=CC2=C(CC1)C2
Barrier: 234 ± 1 kJ/mol
Reaction energy: 60 ± 1 kJ/mol

Reactant: C1=CCC2CC2=C1
Product: C1=C[C@]23C[C@H]2[C@@H]3C1
Barrier: 276 ± 1 kJ/mol
Reaction energy: 18 ± 1 kJ/mol

Reactant: CPC(C)C.NCOCO
Product: CCC.CPOCOCN
Barrier: 302 ± 3 kJ/mol
Reaction energy: -19 ± 3 kJ/mol

Reactant: CPC(C)C.NCOCO
Product: CC(C)P(C)NCOCO.[H][H]
Barrier: 358 ± 3 kJ/mol
Reaction energy: 15 ± 3 kJ/mol